Calculated relative energies of isomers, kJ/mol (gas phase, electronic energies; best shapes found; ±2 kJ/mol)

| isomer | energy |
|---|---|
| C[C@H]1O[C@H]2C[C@@H]1[C@H](Cl)O2 | 0 |
| C=CO[C@H]1CC[C@H](Cl)O1 | 50 |
| C=COC(O)C/C=C/Cl | 115 |

---

| isomer | energy |
|---|---|
| CCc1coc(S)n1 | 0 |
| C/C=C1\COC(=S)N1 | 3 |
| CCC1=NC(=S)OC1 | 11 |
| CCC(C=O)N=C=S | 20 |